Loss of hydrogen chloride, calculated (gas phase, electronic energies; products apart; closed-shell steps only; machine-learned potential, ±0.6 kcal/mol)

barrier, reaction energy in kcal/mol
- CC/C(Cl)=C(/CS)PC → CC=C=C(CS)PC.Cl: 61.2, +31.0
- CC(CCCl)O[SiH3] → C=CC(C)O[SiH3].Cl: 64.3, +20.6
- ClC[C@H]1S[C@H]2C[C@@H]12 → C=C1S[C@H]2C[C@@H]12.Cl: 65.2, +17.4
- C=C(C)[C@H](N)[C@H](C)Cl → C=C(C)/C(N)=C\C.Cl: 55.9, +16.3
- COC(O)(Cl)C#CCS → COC(O)=C=C=CS.Cl: 29.6, +19.7